Isomers by computed energy, kcal/mol (gas phase, no zero-point energy; best shapes found; ±0.6 kcal/mol)

| isomer | energy |
|---|---|
| C[C@H]1[C@H](Cl)OC(=O)[C@H]1C | 0.0 |
| C[C@H]1[C@H](Cl)[C@@]1(C)C(=O)O | 14.8 |
| CC1=C(O)O[C@H](C)[C@H]1Cl | 19.5 |
| CC1=C(O)O[C@@H](Cl)[C@@H]1C | 22.7 |
| CC(=C=O)[C@@H](C)[C@@H](O)Cl | 31.3 |